Loss of ammonia: 10 computed examples (gas phase, no zero-point energy; products apart; closed-shell steps only; machine-learned potential, ±0.03 eV)

reaction energy, barrier in eV
- CCC(C)(N)OC(O)O → C/C=C(\C)OC(O)O.N: 0.86, 3.51
- NC(=O)C1CN1 → N.O=C=C1CN1: 2.54, 3.68
- C#CCNCN → C#CCN=C.N: 0.55, 2.46
- CSC[C@@]1(N)CC[C@@H](C)CO1 → CS/C=C1\CCC(C)CO1.N: 0.86, 3.06
- CC(C)=C(S)C(C)N → C=C(C)/C(S)=C/C.N: 0.63, 2.20
- CC1=C(O)[C@@H](N)[C@H](C)[C@H]1CF → CC1=CC(O)=C(C)C1CF.N: 0.55, 3.09
- C/C=C(\Br)CCCN → C=CC/C(Br)=C/C.N: 0.70, 3.13
- CN(N)C1(F)CCCCS1 → C=NC1(F)CCCCS1.N: -0.38, 3.23
- NC(=O)C1CN1 → N.O=C1C2CN12: 2.24, 3.21
- CC1=N[C@@H](N)C[C@H](N)C1 → CC1=NC=CC(N)C1.N: 0.64, 3.06